Calculated reactions (electronic energies, gas phase; relative to separate molecules; products apart, ions in contact; closed-shell steps only; machine-learned potential)

C[CH:1]1[C:2](=[O:4])C=[N:3]1.OC1CS[SiH2:5]1>>C[CH2:1][C@:2]1([O:4][Si@@H:5]2SC[C@H]2O)C=[N:3]1
broken C1–N3, Si5–H6; formed C1–H6, C2–N3, O4–Si5
energy change -149 ± 3 kJ/mol, barrier 190 ± 4 kJ/mol

CSC[N:1](C)[NH:2][OH:3]>>CSC[NH:1]C.[NH:2]=[O:3]
broken N1–N2, O3–H4; formed N1–H4
energy change +59 ± 9 kJ/mol, barrier 182 ± 2 kJ/mol

F[C@@:1]12C[Si@@H:2]1S2>>F[CH:1]1C[Si-:2]=[S+]1
broken C1–Si2, Si2–H3; formed C1–H3
energy change -74 ± 2 kJ/mol, barrier 69 ± 2 kJ/mol

F[C@@:1]12[CH2:2][Si@@H:3]1[S:4]2>>F[C:1]([SiH:3]=[CH2:2])=[S:4]
broken C1–C2, Si3–S4
energy change +67 ± 1 kJ/mol, barrier 230 ± 2 kJ/mol

F[C@@:1]12[CH2:2][Si@@H:3]1[S:4]2>>F[C:1]([CH:2]=[SiH2:3])=[S:4]
broken C1–Si3, C2–H5, Si3–S4; formed Si3–H5
energy change +52 ± 2 kJ/mol, barrier 235 ± 1 kJ/mol

S1[Si@@H]2[C@@:2]1([F:1])[CH2:3]2>>S1[SiH]2[C:2]1=[CH:3]2.[FH:1]
broken F1–C2, C3–H4; formed F1–H4
energy change +115 ± 2 kJ/mol, barrier 311 ± 1 kJ/mol

CS[N:1]1[S:2]2=N[C:3]12C>>CS/[N:1]=[C:3](\C)N=[S:2]
broken N1–S2, S2–C3
energy change +32 ± 9 kJ/mol, barrier 73 ± 9 kJ/mol

N[C@@H]1C[C@H]1[SH:3].ON/[CH:1]=[CH:2]\Br>>N[C@@H]1C[C@H]1[S:3][C@H:2](Br)[CH2:1]NO
broken S3–H4; formed C1–H4, C2–S3
energy change -94 ± 3 kJ/mol, barrier 300 ± 3 kJ/mol

CC[C:1](N)([OH:2])[SiH2:3][NH:4]C>>CC[C:1](N)=[O:2].C[NH2+:4][SiH2-:3]
broken C1–Si3, O2–H5; formed N4–H5
energy change +135 ± 2 kJ/mol, barrier 152 ± 2 kJ/mol

CC[C:1]([SiH2]NC)([NH2:2])[OH:3]>>CC[C:1]([SiH2]NC)=[O:3].[NH3:2]
broken C1–N2, O3–H4; formed N2–H4
energy change +35 ± 2 kJ/mol, barrier 158 ± 2 kJ/mol

CC[C:1]([SiH2]NC)([NH2:2])[OH:3]>>CC[C:1]([SiH2]NC)=[NH:2].[OH2:3]
broken C1–O3, N2–H4; formed O3–H4
energy change +41 ± 2 kJ/mol, barrier 223 ± 2 kJ/mol

CCC(N)([OH:1])[SiH2:2]NC>>CC[C@@]1(N)[O:1][Si@H:2]1NC.[H:3][H:4]
broken O1–H3, Si2–H4; formed O1–Si2, H3–H4
energy change +56 ± 2 kJ/mol, barrier 231 ± 2 kJ/mol

C[C@@H](Cl)[C@:1]1(C#N)[CH2:2][C@@H:3]1F>>C[C@@H](Cl)[C@@H:1](C#N)/[CH:2]=[CH:3]/F
broken C1–C3, C2–H4; formed C1–H4
energy change -27 ± 3 kJ/mol, barrier 270 ± 3 kJ/mol

C[C@@H:1](Cl)[C@@:2]1(C#N)[C@@H](F)[CH2:3]1>>C/[C:1](Cl)=[C:2](/C#N)C(F)[CH3:3]
broken C1–H4, C2–C3; formed C3–H4
energy change -47 ± 3 kJ/mol, barrier 285 ± 9 kJ/mol

BrC[C:1]1([O:2][Br:3])N[CH2:4]1>>BrC[C:1]([NH+]=[CH2:4])=[O:2].[Br-:3]
broken C1–C4, O2–Br3
energy change -24 ± 9 kJ/mol, barrier 104 ± 9 kJ/mol

BrC[C:1]1([O:2]Br)C[NH:3]1>>BrC[C:1]1=[N:3]C1.Br[OH:2]
broken C1–O2, N3–H4; formed O2–H4
energy change +110 ± 2 kJ/mol, barrier 243 ± 2 kJ/mol

BrCC1([O:1][Br:2])[CH2:3][NH:4]1>>BrCC1([NH:4][Br:2])[O:1][CH2:3]1
broken O1–Br2, C3–N4; formed O1–C3, Br2–N4
energy change -50 ± 2 kJ/mol, barrier 254 ± 2 kJ/mol

C1ONC(=[O:3])[NH:4]1.CC(F)C1[CH:1]=[CH:2]1>>C[C@@H](F)[C@H]1[CH2:1][C@@H:2]1[O:3]C1=[N:4]CON1
broken N4–H5; formed C1–H5, C2–O3
energy change -120 ± 4 kJ/mol, barrier 114 ± 4 kJ/mol

C1N[C:4](=[O:3])NO1.CC(F)[CH:1]1C=[CH:2]1>>C[C@@H](F)[C:1]1=C[C@H:2]1[C@:4]1([OH:3])NCON1
broken C1–H5; formed C2–C4, H5–O3
energy change -14 ± 4 kJ/mol, barrier 184 ± 4 kJ/mol

Br/C=N/[NH2:1].N[B:2]1CC[NH:3]1>>N[B:2](CC[NH2:3])[NH:1]/N=C/Br
broken N1–H4, B2–N3; formed N1–B2, H4–N3
energy change -123 ± 3 kJ/mol, barrier 106 ± 3 kJ/mol

C[CH:1]([CH2:2]O)[O:3]CNN>>C/[CH:1]=[CH:2]/O.NNC[OH:3]
broken C1–O3, C2–H4; formed O3–H4
energy change +68 ± 2 kJ/mol, barrier 303 ± 2 kJ/mol

CC(CO)O[CH2:1][NH:2][NH2:3]>>CC(CO)O[CH3:1].[NH:2]=[NH:3]
broken C1–N2, N3–H4; formed C1–H4
energy change +101 ± 2 kJ/mol, barrier 316 ± 9 kJ/mol

CC(CO)O[CH2:1][NH:2][NH2:3]>>CC(CO)O[CH:1]=[NH:2].[NH3:3]
broken C1–H4, N2–N3; formed N3–H4
energy change -85 ± 2 kJ/mol, barrier 321 ± 9 kJ/mol

C[CH:1](OCNN)[CH2:2][OH:3]>>C[C:1](OCNN)=[CH2:2].[OH2:3]
broken C1–H4, C2–O3; formed O3–H4
energy change +48 ± 2 kJ/mol, barrier 358 ± 2 kJ/mol

C[CH:1](CO)[O:2][CH2:3]NN>>C[CH2:1]CO.NN[CH:3]=[O:2]
broken C1–O2, C3–H4; formed C1–H4
energy change -24 ± 2 kJ/mol, barrier 390 ± 9 kJ/mol

C[CH:1](OCNN)[CH2:2][OH:3]>>C[CH2:1]OCNN.[CH2:2]=[O:3]
broken C1–C2, O3–H4; formed C1–H4
energy change +103 ± 2 kJ/mol, barrier 442 ± 2 kJ/mol

CC[CH:1]1C[C:2](Cl)=CN1>>CC[C:1]1=[NH+][CH-][CH:2](Cl)C1
broken C1–H3; formed C2–H3
energy change +103 ± 2 kJ/mol, barrier 253 ± 2 kJ/mol

CC[CH:1]1NC=C(Cl)[CH2:2]1>>CC/[CH:1]=[NH+]/[CH-]C(Cl)=[CH2:2]
broken C1–C2
energy change +157 ± 2 kJ/mol, barrier 279 ± 3 kJ/mol

CCC1[CH2:1]C(Cl)=C[NH:2]1>>CCC1[CH:1]=C(Cl)[CH-][NH2+:2]1
broken C1–H3; formed N2–H3
energy change +205 ± 2 kJ/mol, barrier 290 ± 2 kJ/mol

Cl[C:2]1=[CH:3]NC(C[CH3:1])C1>>Cl[C@@H:2]1C[C@H]2C[CH2:1][C@@H:3]1N2
broken C1–H4; formed C1–C3, C2–H4
energy change -50 ± 2 kJ/mol, barrier 299 ± 9 kJ/mol

CC[CH:1]1[CH2:2]C(Cl)=C[NH:3]1>>CC[CH2:1]/[CH:2]=C(/Cl)C=[NH:3]
broken C1–N3, C2–H4; formed C1–H4
energy change +31 ± 2 kJ/mol, barrier 325 ± 3 kJ/mol

C[CH2:1][CH:2]1CC(Cl)=C[NH:3]1>>C[CH3:1].ClC1=C[N:3]=[CH:2]C1
broken C1–C2, N3–H4; formed C1–H4
energy change +68 ± 2 kJ/mol, barrier 415 ± 2 kJ/mol